Addition: 15 computed examples (gas phase, no zero-point energy; relative to separate molecules; closed-shell steps only; machine-learned potential)

barrier, reaction energy in kJ/mol
C=C([SiH3])C=O.C=CCC1CP1 | C[C@@H](CC([SiH3])=C=O)C[C@@H]1CP1 | 171 ± 3 | -125 ± 3
C/C(S)=C/CBr.NC=C=C=O | CC(S)(CCBr)C(=O)C#CN | 144 ± 3 | -54 ± 3
C=CC(C)F.CBCCCC | CBC[C@@H](CC)[C@@H](C)[C@H](C)F | 390 ± 3 | -104 ± 3
O=C1C=NP1.OC(F)C1=NC1 | O[C@@H](F)[C@@]1(OC2=CN=P2)CN1 | 129 ± 3 | -1 ± 4
CCN1CC1=O.O=C=CC(Br)Br | CCN1CC1(O)OC#CC(Br)Br | 180 ± 4 | 79 ± 4
BCC/C=N/C.O=c1ccso1 | BCC[C@@H](N=C)[C@@H]1CSOC1=O | 146 ± 4 | -57 ± 4
C/C=C(/N)P.OC(=S)N1CO1 | C[C@@H](C(N)=P)[C@](O)(S)N1CO1 | 71 ± 3 | -82 ± 3
CB(N)C(C)Br.CC(=O)N=S | CB(N)C(C)(Br)S/N=C(/C)O | 102 ± 9 | -171 ± 9
BrC1=NOCN1.CC1SC=NS1 | C[C@@H]1SN[C@@H](N2CON=C2Br)S1 | 175 ± 4 | -30 ± 4
C#CNCNS.NN(O)COO | C=C(NCNS)OOCN(N)O | 160 ± 4 | -150 ± 4
FCCN=S.N=N/C=C\S | NN(/C=C\S)S/N=C/CF | 47 ± 9 | -118 ± 9
CC(=N)OCF.CC(N)(N)SP1OS1 | C[C@@](N)(N[C@@](C)(N)SP1OS1)OCF | 202 ± 4 | -23 ± 4
C#CC=C(N)N.C=C(P)CCO | C=C=CC(N)(N)PC(=C)CCO | 139 ± 9 | -43 ± 4
C=CC1(Cl)CN1.O=C1[BH2-][OH+]C1 | ClC1(CCOC2=[BH-][OH+]C2)CN1 | 192 ± 3 | 41 ± 3
C/C(C=O)=N/O.S=C=NC1CN1 | C=C(C=O)N(O)/C(S)=N\C1CN1 | 164 ± 4 | 29 ± 4